Computed reactions, easiest found (gas phase, no zero-point energy; relative to the pair in contact; products in contact; ±0.7 kcal/mol)

FC(F)/C=C/CCl.[CH2-]C#N
- N#CCC/C=C/C(F)F.[Cl-]: activation energy 7.3 kcal/mol, energy change -55.4 kcal/mol  (substitution at carbon)
- N#CCC([CH-]C(F)F)CCl: activation energy 10.2 kcal/mol, energy change -13.1 kcal/mol  (addition)
- C=C=CC(F)F.CC#N.[Cl-]: activation energy 11.6 kcal/mol, energy change -24.8 kcal/mol  (loss of chloride)
- CC#N.FC(F)/C=C/[CH-]Cl: activation energy 12.5 kcal/mol, energy change -5.8 kcal/mol  (hydrogen transfer between molecules)
- CC#N.FC(F)/[C-]=C/CCl: activation energy 15.3 kcal/mol, energy change 6.7 kcal/mol  (hydrogen transfer between molecules)
- C=CC=C(F)F.CC#N.[Cl-]: activation energy 16.8 kcal/mol, energy change -35.1 kcal/mol  (loss of chloride)

CO/C=C/CCl.[CH2-]C#N
- C=CC(CC#N)OC.[Cl-]: activation energy 11.6 kcal/mol, energy change -48.0 kcal/mol
- CC#N.CO/C=C/[CH-]Cl: activation energy 19.2 kcal/mol, energy change 10.6 kcal/mol  (hydrogen transfer between molecules)
- C=C=COC.CC#N.[Cl-]: activation energy 22.0 kcal/mol, energy change -19.3 kcal/mol  (loss of chloride)
- CO[CH-]C(CCl)CC#N: activation energy 24.4 kcal/mol, energy change 13.3 kcal/mol  (addition)
- C=CC=O.CCC#N.[Cl-]: activation energy 25.4 kcal/mol, energy change -58.6 kcal/mol  (loss of chloride)